Calculated reaction energies (electronic energies, gas phase; products apart; closed-shell steps only; machine-learned potential)

Reactions of O=C(N[SiH3])N[N+](=O)[O-]

| product | reaction energy (kcal/mol) | kind |
|---|---|---|
| O=C(/N=[N+](\[O-])O)N[SiH3] | 7.7 ± 0.6 | [1,3] hydrogen shift |
| N=[N+]([O-])OC(=O)N[SiH3] | 6.9 ± 0.6 | [1,3] shift of a group |
| N=[N+]([O-])O.O=C=N[SiH3] | 11.0 ± 0.6 |  |
| O=[N+]([O-])N/C(O)=N\[SiH3] | 12.6 ± 0.6 | [1,3] hydrogen shift |

Reactions of COC(=O)NC(=O)NOC(C)=O

| product | reaction energy (kcal/mol) | kind |
|---|---|---|
| COC(=O)/N=C(/O)NOC(C)=O | 15.1 ± 0.8 | [1,3] hydrogen shift |
| COC(=O)N/C(O)=N\OC(C)=O | 15.7 ± 0.8 | [1,3] hydrogen shift |
| CC(=O)ON=C=O.COC(N)=O | 27.8 ± 0.8 |  |

Reactions of CC/C(=C\F)CC=N

| product | reaction energy (kcal/mol) | kind |
|---|---|---|
| C#N.C=C(CC)CF | 9.9 ± 0.6 | loss of hydrogen cyanide |
| C/C=C1/C[C@@H](N)[C@H]1F | 7.3 ± 0.6 |  |
| CC[C@@H]1CC=N[C@H]1F | -18.1 ± 0.6 |  |
| C=CN.CCC#CF | 55.0 ± 0.6 |  |
| C#N.CC/C(C)=C\F | 8.0 ± 0.6 | loss of hydrogen cyanide |

Reactions of OCC(C#CF)S/N=C\S

| product | reaction energy (kcal/mol) | kind |
|---|---|---|
| OCC=C=C(F)C(S)N=S | 8.2 ± 2.1 | [3,3] sigmatropic shift |
| C=O.FC=C=CS/N=C\S | 6.0 ± 0.7 | loss of formaldehyde |

Reactions of O=C(NCO)NB(O)O

| product | reaction energy (kcal/mol) | kind |
|---|---|---|
| N=C(NCO)OB(O)O | 14.8 ± 0.6 | [1,3] shift of a group |
| C=O.N=C(O)NB(O)O | 34.9 ± 0.6 | loss of formaldehyde |
| C=NC(=O)NB(O)O.O | 22.0 ± 0.6 | loss of water |
| C=O.NC(=O)NB(O)O | 19.4 ± 0.6 | loss of formaldehyde |
| OB(O)NC1(O)NCO1 | 38.5 ± 0.6 |  |

Reactions of C=CNC(=O)NC(=O)OC

| product | reaction energy (kcal/mol) | kind |
|---|---|---|
| C=CN/C(O)=N\C(=O)OC | 15.5 ± 0.7 | [1,3] hydrogen shift |
| C=CN=C=O.COC(=N)O | 41.6 ± 0.7 |  |
| C=CNC(=O)/N=C(/O)OC | 23.5 ± 0.7 | [1,3] hydrogen shift |
| C=C/N=C(/O)NC(=O)OC | 22.3 ± 0.7 | [1,3] hydrogen shift |
| C=CN.COC(=O)N=C=O | 32.5 ± 0.7 |  |
| C=CN=C=O.COC(N)=O | 23.7 ± 0.7 |  |

Reactions of CS(=O)Cc1cccs1

| product | reaction energy (kcal/mol) | kind |
|---|---|---|
| C=C1SC=CC1OSC | 24.1 ± 0.6 | [2,3] sigmatropic shift |
| C[S+](O)[CH-]c1cccs1 | 24.9 ± 0.6 | [1,3] hydrogen shift |
| C=C1CC=CS1.C=S=O | 37.0 ± 0.6 |  |
| [CH2-][S+](O)Cc1cccs1 | 28.7 ± 0.7 | [1,3] hydrogen shift |
| CS(=O)/C=C1\C=CCS1 | 16.6 ± 0.6 | [1,5] hydrogen shift |

Reactions of [SiH3]C1=C(Br)NOCC1

| product | reaction energy (kcal/mol) | kind |
|---|---|---|
| C=C([SiH3])C(=N)Br.C=O | -11.8 ± 0.6 | retro-[4+2] cycloaddition |
| Br.[SiH3]C1=C=NOCC1 | 49.9 ± 0.6 | loss of hydrogen bromide |
| C=C/C([SiH3])=C(/Br)NO | 12.4 ± 0.6 |  |
| [SiH3]/C(Br)=C1\CCON1 | -1.3 ± 0.6 |  |